Computed reactions and their energies (gas phase, no zero-point energy; reactants and products apart; closed-shell steps only)

reactant: CC1CO[CH2:3][N:2]1[O:1]C
product: CC1CO[CH:3]=[N:2]1.C[OH:1]
bonds: broken O1-N2, C3-H4; formed O1-H4
reaction energy: -29.6 ± 0.6 kcal/mol

reactant: C[O:1][N:2]1COC[CH:3]1C
product: C[C:3]1=[N:2]COC1.C[OH:1]
bonds: broken O1-N2, C3-H4; formed O1-H4
reaction energy: -25.0 ± 0.6 kcal/mol

reactant: CON1C[O:1][CH2:2][CH:3]1C
product: CON(C[OH:1])[C:3](C)=[CH2:2]
bonds: broken O1-C2, C3-H4; formed O1-H4
reaction energy: 3.9 ± 0.6 kcal/mol

reactant: C/C(=C(\C1CC1)[CH3:3])[CH2:1][NH2:2]
product: CC(C(C1CC1)=[CH2:3])=[CH2:1].[NH3:2]
bonds: broken C1-N2, C3-H4; formed N2-H4
reaction energy: 9.0 ± 0.6 kcal/mol

reactant: C/[C:1](C[NH2:2])=[C:3](/C)C1CC1
product: C[C@:1]1([C@@H:3](C)C2CC2)C[NH:2]1
bonds: broken N2-H4; formed C1-N2, C3-H4
reaction energy: 6.8 ± 0.6 kcal/mol

reactant: CC1=C(C)[P:1]([NH2:2])O[CH:3]=N1
product: CC1=N[CH:3]([NH2:2])O[P:1]=C1C
bonds: broken P1-N2; formed N2-C3
reaction energy: 15.3 ± 0.6 kcal/mol

reactant: CC1=C(C)[N:4]=C[O:3][P:1]1[NH2:2]
product: C/C(=C(\C)[NH:4]C=[O:3])[P:1]=[NH:2]
bonds: broken P1-O3, N2-H5; formed N4-H5
reaction energy: 27.5 ± 0.6 kcal/mol

reactant: CC1=[C:1](C)[P:2]([NH2:3])[O:4]C=N1
product: C/C(=N/C=[O:4])[CH:1](C)[P:2]=[NH:3]
bonds: broken P2-O4, N3-H5; formed C1-H5
reaction energy: 34.9 ± 0.6 kcal/mol

reactant: C[C:1]1=[C:2](C)P([NH2:3])OC=N1
product: C[C@@H:1]1N=COP2[C@@:2]1(C)[NH:3]2
bonds: broken N3-H4; formed C1-H4, C2-N3
reaction energy: 19.2 ± 0.6 kcal/mol

reactant: C[C@@H](F)[CH2:1][CH2:2][C@H:3](N)N=[S:4]
product: CC(F)[CH:1]=[CH2:2].N/[CH:3]=N/[SH:4]
bonds: broken C1-H5, C2-C3; formed S4-H5
reaction energy: 4.7 ± 2.1 kcal/mol

reactant: C[C@@H](F)[CH2:1][CH2:2][C@H:3](N)N=[S:4]
product: CC(F)[CH:1]=[CH2:2].N/[CH:3]=N\[SH:4]
bonds: broken C1-H5, C2-C3; formed S4-H5
reaction energy: 2.6 ± 2.1 kcal/mol

reactant: C[C@@:1]1([OH:2])N[C@H](C[NH2:3])[N:4]1S
product: C[C:1](NC(C[NH2:3])[NH:4]S)=[O:2]
bonds: broken C1-N4, O2-H5, N3-H6; formed N3-H5, N4-H6
reaction energy: -20.5 ± 0.6 kcal/mol

reactant: C[C@@:1]1(O)[NH:2][C@H:3](CN)[N:4]1S
product: C[C:1](O)=[NH:2].NC/[CH:3]=[N:4]/S
bonds: broken C1-N4, N2-C3
reaction energy: 5.5 ± 0.6 kcal/mol

reactant: C[C@@:1]1(O)[NH:2][C@H:3](CN)[N:4]1S
product: C/[C:1](O)=[N:4]\S.NC[CH:3]=[NH:2]
bonds: broken C1-N2, C3-N4
reaction energy: 8.6 ± 0.6 kcal/mol

reactant: C1PC[C@H:1]2[NH:2][C@@H]1N[S:3]2
product: C1PC[CH:1]=[N:2]C1N[SH:3]
bonds: broken C1-S3, N2-H4; formed S3-H4
reaction energy: 11.2 ± 0.6 kcal/mol

reactant: C1P[CH2:1][C@H:2]2N[C@@H]1N[S:3]2
product: C1P[CH:1]=[CH:2]NC1N[SH:3]
bonds: broken C1-H4, C2-S3; formed S3-H4
reaction energy: 12.3 ± 0.6 kcal/mol

reactant: C1PC[C@@H:2]2[NH:1][C@H]1S[NH:3]2
product: C1PC[CH:2]=[N:1]C1S[NH2:3]
bonds: broken N1-H4, C2-N3; formed N3-H4
reaction energy: 10.3 ± 0.6 kcal/mol

reactant: C1PC[C@@H:2]2[NH:1][C@H]1S[NH:3]2
product: C1PC[CH:2]=[N:3]SC1[NH2:1]
bonds: broken N1-C2, N3-H4; formed N1-H4
reaction energy: 11.1 ± 0.6 kcal/mol

reactant: C1P[CH2:1][C@@H:2]2N[C@H]1S[NH:3]2
product: C(P[CH3:1])C1N[CH:2]=[N:3]S1
bonds: broken C1-C2, N3-H4; formed C1-H4
reaction energy: 2.7 ± 0.6 kcal/mol

reactant: C1P[CH2:1][C@H:2]2N[C@@H]1N[S:3]2
product: C1P[C@H:1]2[CH2:2]N[C@@H]1N[S:3]2
bonds: broken C1-H4, C2-S3; formed C1-S3, C2-H4
reaction energy: 6.4 ± 0.6 kcal/mol

reactant: CC#CN(C#C[CH3:2])C(Cl)=[CH2:1]
product: CC#C/[N+]([C-]=C=[CH2:2])=C(\Cl)[CH3:1]
bonds: broken C2-H3; formed C1-H3
reaction energy: 36.4 ± 0.7 kcal/mol

reactant: C=C(Cl)N(C#[C:1]C)C#[C:2]C
product: C=C(Cl)[N+]1=C=[C:1](C)[C:2](C)=[C-]1
bonds: formed C1-C2
reaction energy: 23.3 ± 2.1 kcal/mol

reactant: CC#CN(C#CC)[C:2](=[CH2:1])[Cl:3]
product: CC#CN(C#CC)[C:2]#[CH:1].[ClH:3]
bonds: broken C1-H4, C2-Cl3; formed Cl3-H4
reaction energy: 39.2 ± 0.7 kcal/mol

reactant: CC#C[N:3](C#[C:4]C)[C:2](Cl)=[CH2:1]
product: CC#C[N:3]=C=[CH:4]C.Cl[C:2]#[CH:1]
bonds: broken C1-H5, C2-N3; formed C4-H5
reaction energy: 28.7 ± 0.7 kcal/mol

reactant: CO[C:1]#C[C:2](=O)[C:3](C)(C)C=[O:4]
product: CO[C:1](=C=[C:2]=O)[O:4]C=[C:3](C)C
bonds: broken C2-C3; formed C1-O4
reaction energy: -10.2 ± 0.5 kcal/mol

reactant: CO[C:1]#C[C:2](=O)[C:3](C)(C=O)[CH3:4]
product: CO[CH:1]=C=[C:2]=O.C[C:3](C=O)=[CH2:4]
bonds: broken C2-C3, C4-H5; formed C1-H5
reaction energy: 6.0 ± 0.5 kcal/mol

reactant: CO[C:1]#C[C:2](=O)[C:3](C)(C)[CH:4]=O
product: CO[CH:1]=C=[C:2]=O.C[C:3](C)=[C:4]=O
bonds: broken C2-C3, C4-H5; formed C1-H5
reaction energy: 10.4 ± 0.5 kcal/mol

reactant: CO[C:1]#[C:2]C(=O)C(C)(C)[CH:3]=O
product: CO[CH:1]=[C:2]1C(=O)C(C)(C)[C:3]1=O
bonds: broken C3-H4; formed C1-H4, C2-C3
reaction energy: -33.0 ± 0.4 kcal/mol

reactant: CO[C:1]#C[C:2](C(C)(C)C=O)=[O:3]
product: CO[C:1](C#[C:2]C(C)(C)C=O)=[O:3]
bonds: broken C2-O3; formed C1-O3
reaction energy: -24.0 ± 0.5 kcal/mol

reactant: CC(C)(C=O)C(C#[C:2]O[CH3:1])=[O:3]
product: CC(C)(C=O)C(=C=[C:2]1O[CH2:1]1)[OH:3]
bonds: broken C1-H4; formed C1-C2, O3-H4
reaction energy: 14.2 ± 0.4 kcal/mol

reactant: C=C=C(NC)[CH2:1][S:2][S:3]C(O)=[CH2:4]
product: C=C=C(NC)[CH:1]=[S:2].OC(=[S:3])[CH3:4]
bonds: broken C1-H5, S2-S3; formed C4-H5
reaction energy: 7.1 ± 0.8 kcal/mol

reactant: C[N:1]1N=C(Cl)[C:2]12CCN2
product: C/[N:1]=N/C(Cl)=[C:2]1\CCN1
bonds: broken N1-C2
reaction energy: -11.4 ± 0.6 kcal/mol

reactant: C[N:1]1N=C(Cl)[C:2]12CCN2
product: C/[N:1]=N/C(Cl)=[C:2]1/CCN1
bonds: broken N1-C2
reaction energy: -9.9 ± 0.7 kcal/mol

reactant: ClC1=[N:3][N:2]([CH3:1])C12CCN2
product: ClC(C1([N:2]=[CH2:1])CCN1)=[NH:3]
bonds: broken C1-H4, N2-N3; formed N3-H4
reaction energy: -31.8 ± 0.6 kcal/mol

reactant: CN1C2(CC[NH:3]2)[C:2](Cl)=[N:1]1
product: CN1[C@@]23CC[N:3]2[C@@:2]3(Cl)[NH:1]1
bonds: broken N3-H4; formed N1-H4, C2-N3
reaction energy: 27.9 ± 0.6 kcal/mol

reactant: FC1=[PH:2]=C1C=[O:1]
product: FC1=[P:2]C/1=C\[OH:1]
bonds: broken P2-H3; formed O1-H3
reaction energy: 2.5 ± 0.4 kcal/mol

reactant: O=[CH:1][C:2]1=[PH:3]=C1F
product: O=[C:1]=[C:2]=C(F)[PH2:3]
bonds: broken C1-H4, C2-P3; formed P3-H4
reaction energy: -10.2 ± 0.4 kcal/mol

reactant: F[C:3]1=[PH:4]=C1[CH:2]=[O:1]
product: F[CH:3]1C2=[P:4]13[O:1][CH:2]23
bonds: broken P4-H5; formed O1-P4, C2-P4, C3-H5
reaction energy: 18.7 ± 0.4 kcal/mol

reactant: O=C[C:1]1=[PH:4]=[C:2]1[F:3]
product: O=C[C:1]#[C:2][PH:4][F:3]
bonds: broken C1-P4, C2-F3; formed F3-P4
reaction energy: -29.3 ± 0.4 kcal/mol

reactant: O=C[C:1]1=[PH:4]=[C:2]1[F:3]
product: O=C[C:1](=[C:2]=[PH:4])[F:3]
bonds: broken C1-P4, C2-F3; formed C1-F3
reaction energy: -9.2 ± 0.4 kcal/mol

reactant: O[c:1]1cc[nH][cH:2]1.Oc1cs[nH:3]c1=[S:4]
product: Oc1cs[n:3]c1[S:4][C@@H:2]1NC=C[C@H:1]1O
bonds: broken N3-H5; formed C1-H5, C2-S4
reaction energy: -5.6 ± 0.9 kcal/mol